Easiest reactions found, calculated (gas phase, electronic energies; reactants and products apart; machine-learned potential)

Reactions of N#CCC(F)(F)F.c1ccncc1

| product | barrier (kJ/mol) | reaction energy (kJ/mol) |
|---|---|---|
| FC(F)(F)CC1=N[C@@H]2C=C[C@H]1C=N2 | 165 ± 4 | 56 ± 4 |
| FC(F)(F)CC1=NC2C=CN1C=C2 | 226 ± 4 | 143 ± 4 |
| FC(F)(F)CC1=NN2C=CC1C=C2 | 262 ± 4 | 219 ± 4 |
| FC(F)(F)C=C=NC1C=CC=NC1 | 263 ± 4 | 157 ± 4 |
| FC(F)(F)C=C=NC1CC=CC=N1 | 267 ± 4 | 145 ± 4 |
| FC(F)(F)C=C=NC1C=NC=CC1 | 269 ± 4 | 160 ± 4 |
| N#C[C@@H]([C@@H]1C=CCN=C1)C(F)(F)F | 293 ± 4 | 51 ± 4 |
| N=C=CC(F)(F)F.c1ccncc1 | 357 ± 4 | 102 ± 4 |
| FC(F)(F)C[C]Nc1ccncc1 | 397 ± 4 | 119 ± 4 |

* * *

Reactions of C=CCC#N.c1ccncc1

| product | barrier (kJ/mol) | reaction energy (kJ/mol) |
|---|---|---|
| N#CC[C@@H]1C[C@H]2C=C[C@@H]1C=N2 | 133 ± 3 | -28 ± 3 |
| N#C/C=C\CC1C=CN=CC1 | 208 ± 3 | 24 ± 3 |
| N#C/C=C/CC1C=CN=CC1 | 214 ± 3 | 29 ± 3 |

* * *

Reactions of N#CCC1CCC1.c1ccncc1

| product | barrier (kJ/mol) | reaction energy (kJ/mol) |
|---|---|---|
| C1=C[C@@H]2N=C[C@H]1N=C2CC1CCC1 | 179 ± 4 | 75 ± 4 |
| N#CCC1(C2C=CCC=N2)CCC1 | 301 ± 4 | 28 ± 4 |
| N#CC[C@@H]1CC[C@@H]1[C@H]1C=CCC=N1 | 322 ± 4 | 30 ± 4 |

* * *

Reactions of CC#N.c1ccncc1

| product | barrier (kJ/mol) | reaction energy (kJ/mol) |
|---|---|---|
| CC1=N[C@@H]2C=C[C@H]1C=N2 | 177 ± 3 | 76 ± 3 |
| CC1=N[C@@H]2C=C[C@H]1N=C2 | 180 ± 3 | 77 ± 3 |
| C=C=NC1C=CC=NC1 | 279 ± 3 | 177 ± 3 |
| C=C=NC1C=NC=CC1 | 284 ± 3 | 177 ± 3 |
| N#CCC1C=CCC=N1 | 294 ± 3 | 40 ± 3 |
| N#CCC1C=CCN=C1 | 295 ± 3 | 53 ± 3 |

* * *

Reactions of N#CCBr.c1cc[nH]c1

| product | barrier (kJ/mol) | reaction energy (kJ/mol) |
|---|---|---|
| BrCC1=N[C@@H]2C=C[C@H]1N2 | 138 ± 3 | 75 ± 3 |
| N=C(CBr)C1C=CN=C1 | 198 ± 3 | 25 ± 3 |
| BrC=C=NC1CC=CN1 | 199 ± 3 | 113 ± 3 |
| N#C[C@@H](Br)[C@H]1C=CCN1 | 207 ± 3 | 6 ± 3 |
| N=C(CBr)n1cccc1 | 261 ± 3 | -51 ± 3 |
| BrC/C=N/C1C=CN=C1 | 275 ± 3 | 67 ± 3 |
| N=C(CBr)c1ccc[nH]1 | 291 ± 9 | -79 ± 3 |

* * *

Reactions of N#CCC1CCC1.c1cc[nH]c1

| product | barrier (kJ/mol) | reaction energy (kJ/mol) |
|---|---|---|
| C1=C[C@@H]2N[C@H]1N=C2CC1CCC1 | 168 ± 4 | 103 ± 4 |
| N#C[C@@H](C1CCC1)[C@@H]1C=CCN1 | 242 ± 4 | 22 ± 4 |
| N=C(CC1CCC1)n1cccc1 | 259 ± 4 | -29 ± 4 |